Lowest calculated barriers found (gas phase, electronic energies; reactants and products apart; closed-shell steps only; from a machine-learned potential)

C[Si](C)(Cl)CBr.S
→ C.C[Si](S)(Cl)CBr: barrier 59.4 ± 0.5 kcal/mol, energy change -14.8 ± 0.5 kcal/mol
C[Si](C)(Cl)CC(=O)O.S
→ C[Si](C)(Cl)CC(O)(O)S: barrier 39.8 ± 0.6 kcal/mol, energy change +8.5 ± 0.6 kcal/mol
→ CC(=O)O.C[Si](C)(S)Cl: barrier 55.9 ± 0.6 kcal/mol, energy change -13.7 ± 0.6 kcal/mol
C=C(C)C[Si](C)(C)Cl.S
→ CC(C)(S)C[Si](C)(C)Cl: barrier 42.8 ± 0.6 kcal/mol, energy change -18.4 ± 0.6 kcal/mol
→ C=C(C)C.C[Si](C)(S)Cl: barrier 52.6 ± 0.6 kcal/mol, energy change -14.7 ± 0.6 kcal/mol
→ CC(CS)C[Si](C)(C)Cl: barrier 55.7 ± 0.6 kcal/mol, energy change -17.6 ± 0.6 kcal/mol
C[Si](C)(Cl)Cc1ccc(C(F)(F)F)cc1.S
→ C[Si](C)(S)Cl.Cc1ccc(C(F)(F)F)cc1: barrier 53.1 ± 1.1 kcal/mol, energy change -13.5 ± 1.1 kcal/mol
→ C[Si](C)(Cl)CC1=CC=C(C(F)(F)F)C(S)C1: barrier 57.8 ± 1.2 kcal/mol, energy change +12.2 ± 1.1 kcal/mol
→ C[Si](C)(Cl)CC1=C[C@@H](S)[C@H](C(F)(F)F)C=C1: barrier 58.2 ± 1.1 kcal/mol, energy change +11.8 ± 1.1 kcal/mol
→ C[Si](C)(Cl)CC1=CC=C(C(F)(F)F)CC1S: barrier 60.5 ± 2.3 kcal/mol, energy change +9.4 ± 1.1 kcal/mol
C[Si](C)(Cl)CO.S
→ C[Si](C)(S)CO.Cl: barrier 33.8 ± 0.5 kcal/mol, energy change +10.5 ± 0.5 kcal/mol
→ C.C[Si](S)(Cl)CO: barrier 59.0 ± 0.5 kcal/mol, energy change -16.1 ± 0.5 kcal/mol
→ C[Si](C)(Cl)CS.O: barrier 61.7 ± 0.5 kcal/mol, energy change -14.4 ± 0.5 kcal/mol
CS(=O)C[Si](C)(C)Cl.S
→ CSC[Si](C)(C)Cl.OS: barrier 54.9 ± 0.6 kcal/mol, energy change +4.0 ± 0.6 kcal/mol
→ C.CS(=O)C[Si](C)(S)Cl: barrier 62.0 ± 0.6 kcal/mol, energy change -14.0 ± 0.6 kcal/mol
C[Si](C)(Cl)CF.S
→ C.C[Si](S)(Cl)CF: barrier 51.3 ± 0.5 kcal/mol, energy change -14.4 ± 0.5 kcal/mol
→ C[Si](C)(Cl)CS.F: barrier 62.8 ± 0.5 kcal/mol, energy change -14.9 ± 0.5 kcal/mol
C[Si](C)(Cl)CCl.S
→ C.C[Si](S)(Cl)CCl: barrier 52.9 ± 0.5 kcal/mol, energy change -14.7 ± 0.5 kcal/mol
BO.C[Si](C)(Cl)Cc1ccc(N)cc1
→ C[Si](C)(Cl)C[C@@H]1C=CC(N)=C[C@H]1BO: barrier 37.1 ± 1.0 kcal/mol, energy change +3.3 ± 1.0 kcal/mol
→ C[Si](C)(Cl)C[C@H]1C=C[C@](N)(BO)C=C1: barrier 46.8 ± 1.0 kcal/mol, energy change +8.4 ± 1.0 kcal/mol
BO.C[Si](C)(Cl)C[SiH3]
→ [BH3-][OH+][SiH2]C[Si](C)(C)Cl: barrier 14.5 ± 0.6 kcal/mol, energy change -3.8 ± 0.6 kcal/mol
→ BO[Si](C)(C)C[SiH3].Cl: barrier 29.3 ± 0.6 kcal/mol, energy change +2.8 ± 0.6 kcal/mol
→ CBO.C[SiH](Cl)C[SiH3]: barrier 37.2 ± 0.6 kcal/mol, energy change -0.1 ± 0.6 kcal/mol
→ BO[Si](C)(Cl)C[SiH3].C: barrier 47.9 ± 0.6 kcal/mol, energy change -24.9 ± 0.6 kcal/mol
→ C[Si](C)(Cl)C([SiH3])[BH2-][OH2+]: barrier 48.1 ± 0.6 kcal/mol, energy change +15.0 ± 0.6 kcal/mol
→ BO[Si](C)(C)Cl.C[SiH3]: barrier 48.6 ± 0.6 kcal/mol, energy change -22.2 ± 0.6 kcal/mol
→ BO[SiH3].C[Si](C)(C)Cl: barrier 51.6 ± 0.6 kcal/mol, energy change -14.9 ± 0.6 kcal/mol
BO.CP(C)C[Si](C)(C)Cl
→ CP(C)C[Si](C)(C)[OH+][BH2-]Cl: barrier 21.0 ± 0.7 kcal/mol, energy change -4.9 ± 0.7 kcal/mol
→ CP(C)C(BO)[Si](C)(C)Cl.[H][H]: barrier 41.1 ± 0.7 kcal/mol, energy change -2.2 ± 0.7 kcal/mol
→ CP(C)C[Si](C)(Cl)CBO.[H][H]: barrier 43.5 ± 0.7 kcal/mol, energy change -2.7 ± 0.7 kcal/mol
→ CP(CBO)C[Si](C)(C)Cl.[H][H]: barrier 46.3 ± 0.7 kcal/mol, energy change +1.3 ± 0.7 kcal/mol
→ BO[Si](C)(Cl)CP(C)C.C: barrier 51.2 ± 0.7 kcal/mol, energy change -25.2 ± 0.7 kcal/mol
BO.C[Si](C)(Cl)CC(F)F
→ C[SiH](C)CC(F)F.OBCl: barrier 29.9 ± 0.7 kcal/mol, energy change +4.2 ± 0.7 kcal/mol
→ C[Si](Cl)(CBO)CC(F)F.[H][H]: barrier 46.0 ± 0.7 kcal/mol, energy change -0.5 ± 0.7 kcal/mol
→ C[Si](C)(Cl)CC(F)(F)BO.[H][H]: barrier 49.7 ± 0.7 kcal/mol, energy change +6.5 ± 0.7 kcal/mol
→ BO[Si](C)(Cl)CC(F)F.C: barrier 53.9 ± 0.7 kcal/mol, energy change -24.3 ± 0.7 kcal/mol